Calculated relative energies of isomers, kcal/mol (gas phase, no zero-point energy; best shapes found; machine-learned potential, ±0.6 kcal/mol)

O=C1CC(=O)C1=CC=P  0.0
O=C1CC2=C1C=C(P)O2  9.0
O=C=CC(=O)C=C=CP  11.6
O=C1CC(=O)C1=C=CP  15.6
O=C1CC(O)=C1C#CP  16.5
O=C1CC(=O)C1C1=CP1  22.7
O=C1C=C(O)C1=C=CP  23.8

CC[Si@@H]1C[C@@H](Cl)CC[C@H]1N  0.0
CC[Si@@H]1C[C@@H](CCl)C[C@H]1N  5.5
CCC(Cl)C/[Si](=C/N)CC  37.8

CCC(C)C1=CO[SiH2]O1  0.0
CC/C(C)=C1/CO[SiH2]O1  0.5
CC/C(C)=C(/C=O)O[SiH3]  33.2
C/C=C(C)/C(=C/O)O[SiH3]  42.6
C=C(CC)C(C=O)O[SiH3]  43.6
C=C(CC)/C(=C\O)O[SiH3]  47.8
CC1(/C(=C\O)O[SiH3])CC1  55.4

CC1NCC(F)=NO1  0.0
C/C=N/C/C(F)=N\O  9.3
C=CNC/C(F)=N\O  14.1
C=CO/N=C(/F)CN  19.4
C/C=N/CC(F)N=O  24.4
C/C=N\CC(F)N=O  27.7

CO/N=C(\Cl)C=C=O  0.0
CONC(Cl)=C=C=O  20.1
CO/N=C(\Cl)C#CO  34.5
CON=C=C=C(O)Cl  37.8

BNCCC(C)=O  0.0
BNC(C)C(C)=O  0.1
BNC/C=C(/C)O  13.0
CC(=O)C1[BH2-][NH+]1C  23.0
BN1C[C@@H]1[C@H](C)O  33.9
[BH3-][NH+]1CC1C(C)=O  44.5
[BH3-][N+]12CC1C2(C)O  75.9